Calculated relative energies of isomers, kcal/mol (gas phase, electronic energies; best shapes found; machine-learned potential)

FC1C=C(S)CC1 < FC1CC=C(S)C1 < F[C@@H]1C[C@H]2[C@@H](S)[C@H]21
0.0, 0.5 ± 0.5, 33.3 ± 0.5

C/C(F)=C(/C=C=O)OC=O < C/C(F)=C(/C=O)OC=C=O < C/C(F)=C1\O[C@@H]2O[C@H]1C2=O < C/C(F)=C1/[C]OC(C=O)O1
0.0, 29.2 ± 0.7, 31.8 ± 0.7, 54.1 ± 0.7

C/C=C(\Cl)C(O)Br < C/C=C(/Br)C(O)Cl < C[C@@H]1[C@H](O)[C@@]1(Cl)Br
0.0, 2.3 ± 0.5, 17.3 ± 0.5

FC1=CC=NC1 < FC1C=CC=N1 < FC1=CN=CC1 < FC1C=CN=C1
0.0, 1.7 ± 0.4, 3.5 ± 0.4, 7.7 ± 0.4

CC(Br)CNC(=O)C(N)=O < C[C@@]1(Br)CNC(=O)[C@@]1(N)O < C[C@@]1(Br)CN=C(O)[C@@]1(N)O < CC(Br)(CN[C]O)C(N)=O
0.0, 11.8 ± 0.7, 26.9 ± 0.7, 45.2 ± 0.7

CCN1CC(=S)N(N)C1 < CCN1CN(N)[C@@H]2S[C@@H]21 < CCN1C=C(S)N(N)C1 < CCN1C=C([S-])[NH+](N)C1 < CCN1[C]C(S)N(N)C1
0.0, 17.8 ± 0.7, 21.8 ± 0.6, 32.3 ± 0.6, 44.6 ± 0.7

CP(C#N)/C=C(\Br)CN < CP(C#N)CC1(Br)CN1 < CP(=C=N)=C/C(Br)=C/N < CP1=C=NC(Br)(CN)C=1
0.0, 11.1 ± 0.6, 49.8 ± 0.6, 67.2 ± 2.1

C=C/C=C(\Br)C=O < C=C/C=C(/Br)C=O < O=CC1=CCC1Br < O=C[C@@]1(Br)[C@@H]2C[C@@H]21
0.0, 2.9 ± 0.5, 10.4 ± 0.5, 27.4 ± 0.5

CC1=CCSC1=O < C=CC1(C)SC1=O < CC(=C=O)C1CS1 < C[C@@]12SC[C@@H]1C2=O
0.0, 32.9 ± 0.5, 35.9 ± 0.5, 57.1 ± 0.5

CC[C@@H](C)C(=O)[C@@H](C)N < CC[C@H](C(C)=O)[C@@H](C)N < CC/C(=C(/C)N)C(C)O < C/C=C(/[C@@H](C)N)[C@@H](C)O < C=C[C@](O)(CC)[C@@H](C)N < CC[C@@]1([C@@H](C)N)O[C@@H]1C < C[CH-]/[O+]=C(/CC)C(C)N
0.0, 0.8 ± 0.6, 10.1 ± 0.6, 13.3 ± 0.6, 13.5 ± 0.6, 23.6 ± 0.6, 70.4 ± 0.6